Computed barriers and reaction energies (gas phase, electronic energies; products apart; closed-shell steps only)

C[N:2]([CH2:1][F:4])[N:3]=O → C[N:2]=[CH2:1].O=[N:3][F:4] (fragmentation): broken C1–F4, N2–N3; formed N3–F4; activation energy 233 ± 2 kJ/mol; ΔE 148 ± 2 kJ/mol

FC[N:1](N=[O:3])[CH3:2] → FC/[N:1]=N/[O:3][CH3:2] ([1,3] shift of a group): broken N1–C2; formed C2–O3; activation energy 243 ± 2 kJ/mol; ΔE 41 ± 2 kJ/mol

C[N:2]([CH2:1]F)[N:3]=O → C/[N:2]=[CH:1]\F.O=[NH:3] (fragmentation): broken C1–H4, N2–N3; formed N3–H4; activation energy 249 ± 2 kJ/mol; ΔE 114 ± 9 kJ/mol

O=[N:3][N:1](CF)[CH3:2] → O=[N:3][CH2:2][NH:1]CF (rearrangement): broken N1–N3, C2–H4; formed N1–H4, C2–N3; activation energy 377 ± 9 kJ/mol; ΔE 29 ± 2 kJ/mol

O=N[N:2]([CH2:1][F:4])[CH3:3] → O=N[N:2]=[CH2:1].[CH3:3][F:4] (loss of fluoromethane): broken C1–F4, N2–C3; formed C3–F4; activation energy 413 ± 2 kJ/mol; ΔE 149 ± 2 kJ/mol